Easiest reactions found, calculated (gas phase, no zero-point energy; reactants and products apart; closed-shell steps only; from a machine-learned potential)

C=C1CC(=O)C[SiH2]1

| product | barrier (kcal/mol) | reaction energy (kcal/mol) | kind |
|---|---|---|---|
| C=C1C=C(O)C[SiH2]1 | 64.5 ± 0.5 | 3.1 ± 0.5 | [1,3] hydrogen shift |
| C=C1CC(O)=C[SiH2]1 | 65.8 ± 0.5 | 4.7 ± 0.5 | [1,3] hydrogen shift |
| O=C1C[C@H]2C[Si@H]2C1 | 72.9 ± 2.1 | 8.7 ± 0.5 |  |
| C=[SiH]C(=C)CC=O | 77.1 ± 0.5 | 37.8 ± 0.5 |  |
| C=C(C)[SiH2]C=C=O | 79.6 ± 0.5 | 8.1 ± 0.5 |  |
| C=C(C=C=O)[SiH2]C | 81.3 ± 0.5 | 13.6 ± 0.5 |  |
| O=C1C=CC[SiH2]C1 | 104.5 ± 0.5 | -8.4 ± 0.5 |  |

C1=CCC=C2SC=12

| product | barrier (kcal/mol) | reaction energy (kcal/mol) | kind |
|---|---|---|---|
| C1=C=[S+][C-]=CCC=1 | 12.9 ± 0.7 | -6.8 ± 0.6 | ring opening |
| C#CC1=C(C=C)S1 | 17.8 ± 0.5 | -25.6 ± 0.5 | ring opening |
| S=C1C#CCC=C1 | 24.7 ± 0.5 | -40.2 ± 0.5 |  |

C#CN/C=C\C.C/C=C(/C)S

| product | barrier (kcal/mol) | reaction energy (kcal/mol) | kind |
|---|---|---|---|
| C=C(N/C=C\C)C(C)C(C)=S | 19.0 ± 0.8 | -48.1 ± 0.8 | addition |
| C/C=C\N=C=CC(C)(S)CC | 31.3 ± 0.8 | -37.0 ± 0.8 | addition |
| C#CNC(CC)S/C(C)=C\C | 36.5 ± 0.8 | -20.4 ± 0.8 | addition |
| C#CN[C@H](CC)[C@@](C)(S)C=C | 38.3 ± 0.8 | -16.6 ± 0.8 | addition |

C[C@]1([SiH2]S)NC[C@H]1O

| product | barrier (kcal/mol) | reaction energy (kcal/mol) | kind |
|---|---|---|---|
| C/C(=C/O)[SiH2]S.C=N | 57.2 ± 2.1 | 8.6 ± 0.6 | retro-[2+2] cycloaddition |
| C[C@@H]1NC[C@H]1[OH+][SiH2][S-] | 59.8 ± 0.6 | 3.7 ± 0.6 |  |
| CC(NCC=O)[SiH2]S | 77.7 ± 0.6 | -9.1 ± 0.6 |  |
| CNC(C)(C=O)[SiH2]S | 78.3 ± 0.6 | -11.3 ± 0.6 |  |

C=C1NC12CO2.O=C1NC(F)O1

| product | barrier (kcal/mol) | reaction energy (kcal/mol) | kind |
|---|---|---|---|
| C=C1N(C(=O)N[C@H](O)F)[C@@]12CO2 | 24.4 ± 0.8 | -29.2 ± 0.8 |  |
| O[C@]1(CC2=N[C@@]23CO3)N[C@@H](F)O1 | 27.6 ± 0.8 | -8.5 ± 0.8 | addition |

C=C=NC1CCCC(F)(F)O1

| product | barrier (kcal/mol) | reaction energy (kcal/mol) | kind |
|---|---|---|---|
| CC#N.FC1(F)CCC=CO1 | 42.4 ± 0.8 | -7.2 ± 0.8 |  |
| C=C=NC1CCC=C(F)O1.F | 60.7 ± 0.8 | 26.9 ± 0.8 | loss of hydrogen fluoride |
| C#C/N=C/CCCC(O)(F)F | 71.9 ± 0.8 | 21.7 ± 0.8 |  |
| N#CCC(F)(F)CCCC=O | 85.6 ± 0.8 | -14.0 ± 0.8 |  |
| C=C=NC(O)CCC=C(F)F | 90.5 ± 0.8 | 30.3 ± 0.8 |  |
| C#CNC1CCCC(F)(F)O1 | 93.5 ± 0.8 | 15.6 ± 0.8 |  |
| C=C=NC(=O)CCCC(F)F | 103.4 ± 2.1 | 5.7 ± 0.8 |  |

C=CC#CPN1OS1.N#CC1(Br)C=C1

| product | barrier (kcal/mol) | reaction energy (kcal/mol) | kind |
|---|---|---|---|
| N#C[C@@]1(Br)[C@H]2C(PN3OS3)=C=CC[C@H]21 | 17.1 ± 1.0 | -40.3 ± 1.0 | [4+2] cycloaddition |
| N#C[C@]1(Br)[C@H]2C(PN3OS3)=C=CC[C@H]21 | 18.9 ± 1.0 | -37.8 ± 1.0 | [4+2] cycloaddition |
| BrC1(C2=NCC=C=C2PN2OS2)C=C1 | 34.8 ± 1.0 | 1.7 ± 1.0 | [4+2] cycloaddition |
| C=C[C@H](C#[PH]N1OS1)C1=C[C@@]1(Br)C#N | 69.0 ± 2.3 | 14.0 ± 1.0 | addition |

NC1=CCCC=N1

| product | barrier (kcal/mol) | reaction energy (kcal/mol) | kind |
|---|---|---|---|
| NC1=NC=CCC1 | 40.2 ± 0.5 | -8.3 ± 0.5 | [1,5] hydrogen shift |
| NC1=NCCC=C1 | 43.0 ± 0.5 | -5.9 ± 0.5 | [1,5] hydrogen shift |
| C=C/N=C(/N)C=C | 44.2 ± 0.5 | 14.0 ± 0.5 | ring opening |
| [NH-]C1=CCCC=[NH+]1 | 53.3 ± 0.5 | 38.9 ± 0.5 | [1,3] hydrogen shift |
| N=C1CCCC=N1 | 62.7 ± 0.5 | -4.7 ± 0.5 | [1,3] hydrogen shift |
| N[C@H]1[C@@H]2CC=CN12 | 73.3 ± 0.6 | 23.0 ± 0.5 |  |

CNOC(N)NC(C)=O

| product | barrier (kcal/mol) | reaction energy (kcal/mol) | kind |
|---|---|---|---|
| CC(=N)O.CNOC=N | 32.3 ± 0.6 | 23.0 ± 0.6 |  |
| CC(=O)NC=N.CNO | 48.5 ± 0.6 | 12.3 ± 0.6 |  |
| CC(=O)/N=C/N.CNO | 50.7 ± 0.6 | 15.2 ± 0.6 |  |
| C=N.CC(=O)NC(N)O | 59.8 ± 0.6 | -21.2 ± 0.6 |  |
| C=C(O)NC(N)ONC | 70.0 ± 0.6 | 22.1 ± 0.6 | [1,3] hydrogen shift |

C#CC(C)N1OS1.NC1=NOC(Cl)=N1

| product | barrier (kcal/mol) | reaction energy (kcal/mol) | kind |
|---|---|---|---|
| C[C@H](C1=C[C@@]2(Cl)N=C(N)N1O2)N1OS1 | 27.3 ± 1.0 | -6.7 ± 1.0 | [4+2] cycloaddition |
| C[C@H](C1=CN2O[C@]1(Cl)N=C2N)N1OS1 | 29.6 ± 1.0 | -5.6 ± 1.0 | [4+2] cycloaddition |
| CC(=C=CC1(Cl)NC(N)=NO1)N1OS1 | 40.7 ± 1.0 | -6.8 ± 1.0 | addition |
| C=C(C(C)N1OS1)N1OC(Cl)=NC1=N | 42.5 ± 1.0 | -15.5 ± 1.0 | addition |

C[C@H](O)[C@@H](S)C(C)(C)C

| product | barrier (kcal/mol) | reaction energy (kcal/mol) | kind |
|---|---|---|---|
| CC(C)C.CC(O)C=S | 70.9 ± 0.7 | 20.2 ± 0.6 |  |
| CC(C=O)C(C)(C)C.S | 73.4 ± 0.6 | 11.7 ± 0.6 | loss of hydrogen sulfide |
| CC(C)(C)C=S.CCO | 77.2 ± 0.7 | 22.9 ± 0.6 | loss of ethanol |
| CC(C)(C)CS.CC=O | 87.3 ± 0.6 | 12.3 ± 0.6 | loss of acetaldehyde |
| C.CC(C)(C)C(S)C=O | 92.2 ± 0.7 | 10.9 ± 0.6 | loss of methane |

CC(C)C1=COCCC1

| product | barrier (kcal/mol) | reaction energy (kcal/mol) | kind |
|---|---|---|---|
| C=C.C=C(C=O)C(C)C | 56.0 ± 0.4 | 27.3 ± 0.4 | retro-[4+2] cycloaddition |
| C=CCC(C=O)C(C)C | 70.0 ± 0.4 | 7.2 ± 0.4 |  |
| C=CC/C(=C\O)C(C)C | 80.8 ± 0.4 | 13.2 ± 0.4 |  |
| C[C@H]1C[C@]12CCCOC2 | 85.4 ± 2.0 | 10.4 ± 0.4 |  |
| C=C(CCC=O)C(C)C | 103.0 ± 0.4 | 5.8 ± 0.4 |  |